Ring opening, calculated barrier and reaction energy (electronic energies, gas phase)

(barrier, reaction energy; kcal/mol)
C=C=C1N=C=CC=C1C>>C=C=C=C(C)/C=C\C#N  8.3 ± 2.1  -32.9 ± 2.1
CC[C@H]1CN[C@@H]2N[C@H]2C1>>CCC1C[CH-][NH+]=CNC1  21.8 ± 0.6  -17.8 ± 0.7
CC#CC1N=C(C)N1>>CC#C/C=N\C(C)=N  28.7 ± 0.6  -11.9 ± 0.6
CC1(CN)CC=C1C#N>>C=C/C(C#N)=C(/C)CN  35.8 ± 0.6  -8.4 ± 0.6
N#CC#CN(F)C1=C2CC21>>C=C1C=C1N(F)C#CC#N  36.5 ± 0.7  -19.1 ± 0.7
CC1(CN)CC=C1C#N>>C=C/C(C#N)=C(\C)CN  38.9 ± 0.6  -9.1 ± 0.6
CN1CC1(C)C1(CBr)CC1>>C=[N+](C)[C-](C)C1(CBr)CC1  46.6 ± 0.7  21.7 ± 0.7